Ring closure (ring of 5), calculated barrier and reaction energy (gas phase, no zero-point energy; closed-shell steps only; machine-learned potential)

barrier, reaction energy in kcal/mol
C=C(NC)NN=C=CC | C/C=C1\CC(NC)=[NH+][N-]1 | 36 ± 1 | -7 ± 1
BN(O)C(=O)C=N | O=C1C=[NH+][BH2-]N1O | 31 ± 1 | -18 ± 1
C=C(OC)N(C#CF)C(C)Br | COC1=[N+](C(C)Br)[C-]=C(F)C1 | 27 ± 1 | -8 ± 1
C=NC(=C)C(=S)N=S | C=c1c([S-])ns[n+]1=C | 8 ± 2 | -5 ± 2
C/C=C\C(=S)C(N)=C=C(S)Br | CC1C=C([S-])C(=[NH2+])/C1=C(/S)Br | 16 ± 1 | -29 ± 1
C=C=CC(=O)CN | C=C1C=C([O-])C[NH2+]1 | 22 ± 1 | +5 ± 1
C=CO/C=C(\Cl)C(C)O | C[C@@H](O)[C@@]1(Cl)[CH-][O+]=CC1 | 70 ± 2 | +23 ± 1